Calculated relative energies of isomers, kcal/mol (gas phase, no zero-point energy; best shapes found; from a machine-learned potential)

isomer,energy
COC#CC(=S)C1CC1,0
CCC(=C=S)C#COC,0
C/C=C1\SC1=C=COC,1 ± 1
COC=C=C1SC12CC2,11 ± 1
CC=C=C(S)C#COC,14 ± 1
CCC1=C(C#COC)S1,22 ± 1

isomer,energy
CC(BF)n1cccn1,0
BC(C)n1nccc1F,59 ± 1
[BH2-]=C(C)n1[nH+]ccc1F,81 ± 1
[BH3-]C/C=[N+]1\N=CC=C1F,82 ± 1

isomer,energy
C=C(CCF)C(=O)F,0
C[C@@]1(C(=O)F)C[C@@H]1F,9 ± 1
CC(/C=C/F)=C(/O)F,21 ± 1
CC(=C=O)C(F)CF,21 ± 1
C[C@@]12[C@@H]([C@@H]1F)[C@]2(O)F,43 ± 1

isomer,energy
C[C@H]1[C@H](C)CN(C)O[C@@H]1O,0
C/C=C(\C)C(O)ON(C)C,19 ± 1
C/C(=C\ON(C)C)C(C)O,25 ± 1

isomer,energy
C/C(=C\C=N\S)OC=O,0
C/C(=C\C=[NH+]/[S-])OC=O,3 ± 2
C/C(=C\CN=S)OC=O,22 ± 2
C=C(OC=O)C1CN1S,27 ± 2

isomer,energy
CC(CC#N)C1=CC1,0
C=C/N=C/CC#CC,2 ± 1
C=C=NC1C/C1=C\C,17 ± 1
C#CN1[C@@H]2C[C@@]21CC,51 ± 1

isomer,energy
C=C1CSC(C)=C1N=N,0
C#CC/C(N=N)=C(/C)S,33 ± 1
C=C1CC1(N=N)C(C)=S,38 ± 1

isomer,energy
C/C=C(/F)C(C)/C=N/N,0
C=CC(F)(/C=N/N)CC,1 ± 1
CC[C@@]1(F)[C@H](C)[C@@H]1N=N,13 ± 1
CC[C@]1(F)/C(=N\N)[C@H]1C,20 ± 1
C=CC(F)(/C=[NH+]/[NH-])CC,23 ± 1

isomer,energy
CCN1CCC1(Cl)C(C)=O,0
C=CN(CC)/C(Cl)=C(/C)O,7 ± 1
C=CN/C(Cl)=C(/C)OCC,16 ± 1

isomer,energy
CO/C(O)=C/C(O)=C1C=N/1,0
CO/C(O)=C1C(O)=C/1C=N,6 ± 1
COC([O-])=C=C(O)C1=[NH+]C1,17 ± 1
COC(O)=C=C(O)C1=CN1,36 ± 1